Calculated reactions, lowest barriers found (electronic energies, gas phase; products apart; machine-learned potential, ±1 kcal/mol)

CO/C(CC(N)=O)=N/COC(F)(F)F

| product | barrier (kcal/mol) | reaction energy (kcal/mol) |
|---|---|---|
| C=N/C(=C\C(N)=O)OC.OC(F)(F)F | 41 | 20 |
| CO/C(CC(=N)O)=N/COC(F)(F)F | 47 | 13 |
| CO/C(CC(=N)[O-])=[NH+]/COC(F)(F)F | 53 | 39 |
| CO/C(C)=N/COC(F)(F)F.N=C=O | 85 | 15 |